Partners for O=S(=O)(Cl)CC(F)F: lowest calculated barriers found (gas phase, electronic energies; reactants and products apart; closed-shell steps only; machine-learned potential, ±0.7 kcal/mol)

hydroxyborane: O=[SH](Cl)(CC(F)F)OBO, barrier 32.0 kcal/mol, ΔE 1.2 kcal/mol
methanethiol: CSS(=O)(=O)CC(F)F.Cl, barrier 39.3 kcal/mol, ΔE -1.6 kcal/mol
methyl vinyl ether: COC(C)OS(=O)(Cl)=CC(F)F, barrier 36.1 kcal/mol, ΔE 19.2 kcal/mol
1-methoxybutadiene: C=CC(COC)OS(=O)(Cl)=CC(F)F, barrier 60.0 kcal/mol, ΔE 34.2 kcal/mol
methylborane: CBO[SH](=O)(Cl)CC(F)F, barrier 17.3 kcal/mol, ΔE 3.4 kcal/mol
hydrazine: Cl.NNS(=O)(=O)CC(F)F, barrier 24.1 kcal/mol, ΔE -10.0 kcal/mol